Lowest calculated barriers found (electronic energies, gas phase; products apart; closed-shell steps only; machine-learned potential)

reaction, barrier, reaction energy (kcal/mol)
C/N=C(/C)C1(C)CC=N1>>C=C/N=C(C)\C(C)=N/C  34.3 ± 0.6  -7.9 ± 0.6
C/N=C(/C)C1(C)CC=N1>>C=N/C(C)=C(\C)CC=N  68.6 ± 0.6  -6.7 ± 0.6
NC(=O)c1c[nH]c(=O)nc1N>>N=C(O)c1c[nH]c(=O)nc1N  45.2 ± 0.8  11.8 ± 0.8
NC(=O)c1c[nH]c(=O)nc1N>>NC1=NC(=O)N[C@H]2NC(=O)[C@@H]12  71.2 ± 0.8  23.9 ± 0.8
NC(=O)c1c[nH]c(=O)nc1N>>NC(=O)c1cnc(=O)[nH]c1N  71.5 ± 0.8  2.9 ± 0.8
NC(=O)c1c[nH]c(=O)nc1N>>NC1=NC(=O)NCC12NC2=O  90.1 ± 0.8  55.7 ± 0.8
CCC1COP(C)/C1=C/P>>CC[C@H]1COP(C)[C@@]12CP2  48.0 ± 2.1  -4.2 ± 0.7
CCC1COP(C)/C1=C/P>>CC.CP1OCC=C1C=P  68.9 ± 0.7  17.5 ± 0.7
CCC1COP(C)/C1=C/P>>CC[C@H]1COP(C)[C@@H]1C=P  72.5 ± 0.7  -0.3 ± 0.7
CCC1COP(C)/C1=C/P>>CCC(C=O)/C(CP)=P\C  84.5 ± 0.7  22.4 ± 0.7
CCC1COP(C)/C1=C/P>>CCC(C=O)/C(CP)=P/C  88.3 ± 0.7  19.4 ± 0.7
CCC1COP(C)/C1=C/P>>CP1OC[C@H]2CC[C@H](P)[C@@H]21  106.2 ± 0.7  -4.9 ± 0.7
C=C(C)/C(C=S)=C/F>>CC1=C(C=S)C(F)C1  32.8 ± 0.6  2.2 ± 0.6
C=C1CCC[C@H]2[C@H](C)[C@@H]12>>CC1=CC(C)C=CCC1  50.8 ± 0.4  -3.5 ± 0.4
C=C1CCC[C@H]2[C@H](C)[C@@H]12>>C=CC1C=C(C)CCC1  64.1 ± 0.4  -7.2 ± 0.4
C=C1CCC[C@H]2[C@H](C)[C@@H]12>>C=C1CCC=CC1CC  77.7 ± 2.0  -6.1 ± 0.4
C=C1CCC[C@H]2[C@H](C)[C@@H]12>>C[C@]12[C@@H]3[C@H]1CCC[C@@]32C  91.6 ± 2.1  14.8 ± 0.4
CN(N)C(C)(F)OCN>>C=C(OCN)N(C)N.F  33.5 ± 0.6  22.9 ± 0.6
CN(N)C(C)(F)OCN>>CC(=O)N(C)N.NCF  48.9 ± 0.6  -4.3 ± 0.6
CN(N)C(C)(F)OCN>>CN1NCOC1(C)F.N  79.6 ± 0.6  -0.6 ± 0.6
CN(N)C(C)(F)OCN>>C/C(=N/N)OCN.CF  90.3 ± 0.6  17.3 ± 0.6
Nc1ccc(-c2c[nH]c(=O)nc2N)cc1>>N=c1[nH]c(=O)[nH]cc1-c1ccc(N)cc1  43.1 ± 1.1  0.8 ± 1.1
Nc1ccc(-c2c[nH]c(=O)nc2N)cc1>>N=C1C=CC(c2c[nH]c(=O)nc2N)=CC1  90.5 ± 1.1  28.3 ± 1.1
C#Cc1c[nH]c(=O)nc1N>>C#Cc1cnc(=O)[nH]c1N  74.1 ± 0.7  6.7 ± 0.7
C#Cc1c[nH]c(=O)nc1N>>C#CC(C=N)C(=N)N=C=O  101.5 ± 0.7  38.4 ± 0.7
CC/C=C(\CC)OCBr>>CC[C@H]1CO[C@]1(Br)CC  56.3 ± 0.7  -5.9 ± 0.6
CC/C=C(\CC)OCBr>>Br.CC/C=C1\CCCO1  60.0 ± 0.6  -0.6 ± 0.6
CC/C=C(\CC)OCBr>>CC=C=CCC.OCBr  79.2 ± 0.6  26.7 ± 0.6
C=C(N)[C@H](C)[C@](C)(N)C(=N)N>>C/C=C(\C)N.CC(=N)C(=N)N  42.0 ± 0.8  17.3 ± 0.8
C=C(N)[C@H](C)[C@](C)(N)C(=N)N>>CC(=N)[C@H](C)[C@](C)(N)C(=N)N  42.6 ± 0.8  -1.5 ± 0.8
C=C(N)[C@H](C)[C@](C)(N)C(=N)N>>C[C@@H]1[C@](C)(N)C(N)=N[C@]1(C)N  69.2 ± 0.8  -13.9 ± 0.8
C=C(N)[C@H](C)[C@](C)(N)C(=N)N>>[CH-]=C([NH3+])[C@H](C)[C@](C)(N)C(=N)N  75.6 ± 0.8  67.0 ± 0.8
C=C(N)[C@H](C)[C@](C)(N)C(=N)N>>C=C(N)CC.CC(=N)C(=N)N  95.7 ± 0.8  17.2 ± 0.8
C=C(N)[C@H](C)[C@](C)(N)C(=N)N>>C[C@H]1[C@@H](N)CN[C@]1(C)C(=N)N  100.9 ± 0.8  -2.6 ± 0.8
C[C@@]12OCC[C@@H]1CCO2>>C=C1OCCC1CCO  61.4 ± 0.4  17.1 ± 0.4
C[C@@]12OCC[C@@H]1CCO2>>C[C@H]1OCC[C@@H]1CC=O  75.1 ± 0.4  9.7 ± 0.4
C[C@@]12OCC[C@@H]1CCO2>>C=C[C@H]1CCO[C@@]1(C)O  85.3 ± 0.4  8.7 ± 0.4
C[C@@]12OCC[C@@H]1CCO2>>C=C1OCCCCCO1  105.2 ± 0.4  24.6 ± 0.4
CC1(OC=O)C=C1SN>>CC1=C(SN)C1OC=O  23.6 ± 0.6  -0.8 ± 0.6
CC1(OC=O)C=C1SN>>CC1=CC1(OC=O)SN  24.3 ± 0.6  2.0 ± 0.6
CC1(OC=O)C=C1SN>>CC1=C(SN)C1.O=C=O  38.8 ± 0.6  -13.9 ± 0.6
CC1(OC=O)C=C1SN>>CC1=CC1SN.O=C=O  42.6 ± 0.6  -12.1 ± 0.6